Calculated reaction energies (gas phase, no zero-point energy; reactants and products apart; closed-shell steps only; machine-learned potential, ±0.7 kcal/mol)

From CC(=O)CN.CN(C)C
- CN(C)CC(C)(O)CN: energy change -12 kcal/mol

* * *

From CN(C)C.CSCC=O
- CN(C)CC=O.CSC: energy change 1 kcal/mol

* * *

From CC(=O)C(C)=O.CP(C)C
- CC(=O)C(C)(O)CP(C)C: energy change -15 kcal/mol
- C.CC(=O)C(=O)CP(C)C: energy change -3 kcal/mol